Computed reactions and their energies (electronic energies, gas phase; relative to separate molecules; closed-shell steps only; machine-learned potential, ±0.7 kcal/mol)

Reactions of CC1(N)CSC1.CNNC#CN

| product | reaction energy (kcal/mol) |
|---|---|
| CNNC([C]N)NC1(C)CSC1 | -5.1 |

---

Reactions of C1COC23O[S+]2[C-]3O1

| product | reaction energy (kcal/mol) |
|---|---|
| O=C1OCCOC1=S | -59.7 |